Calculated reactions, lowest barriers found (electronic energies, gas phase; products apart; machine-learned potential)

From CC(C)=C=C=NC[SiH3]

| product | barrier (eV) | reaction energy (eV) | kind |
|---|---|---|---|
| C=N[C]C([SiH3])=C(C)C | 1.63 ± 0.03 | 0.22 ± 0.02 | [1,4] shift of a group |
| C=[SiH2].CC(C)=CC#N | 1.66 ± 0.02 | -0.20 ± 0.02 |  |
| CC(C)=C[C]/N=C\[SiH3] | 2.21 ± 0.03 | 0.01 ± 0.02 | [1,4] hydrogen shift |
| CC(C)C#CN1C[SiH2]1 | 2.48 ± 0.03 | 0.15 ± 0.03 |  |
| CC(C)=C=CN1C[SiH2]1 | 2.59 ± 0.03 | -0.05 ± 0.02 |  |

---

From NC1=NOOCN1

| product | barrier (eV) | reaction energy (eV) | kind |
|---|---|---|---|
| C=O.N=C(N)N=O | 0.45 ± 0.02 | -0.62 ± 0.02 | retro-[4+2] cycloaddition |
| N/C(=N/O)NC=O | 0.93 ± 0.09 | -2.64 ± 0.02 |  |
| N=C1NCOON1 | 2.32 ± 0.02 | 0.54 ± 0.02 | [1,3] hydrogen shift |

---

From CC12CON(C1)C2(N)N

| product | barrier (eV) | reaction energy (eV) | kind |
|---|---|---|---|
| CC1(C(=N)N)CNOC1 | 1.53 ± 0.03 | -0.93 ± 0.03 |  |